Computed barriers and reaction energies (gas phase, electronic energies; products apart; machine-learned potential, ±0.6 kcal/mol)

CC(O)C#[C:1][C:2](C)(N)[NH2:3]>>CC(O)C#[CH:1].C[C:2](N)=[NH:3]
broken C1–C2, N3–H4; formed C1–H4
ΔE 9.5 kcal/mol, barrier 53.5 kcal/mol

CC(O)C#C[C:1](C)([NH2:2])[NH2:3]>>CC(O)C#C[C:1](C)=[NH:3].[NH3:2]
broken C1–N2, N3–H4; formed N2–H4
ΔE 9.4 kcal/mol, barrier 57.5 kcal/mol

CC(N)(N)C#[C:3][CH:1](C)[OH:2]>>CC(N)(N)C#[CH:3].C[CH:1]=[O:2]
broken C1–C3, O2–H4; formed C3–H4
ΔE 15.2 kcal/mol, barrier 80.3 kcal/mol